Dissociation, calculated (electronic energies, gas phase; products in contact)

(barrier, reaction energy; kcal/mol)
CNC#C/N=C\OO → C[NH+]=C=C=NC=O.[OH-]: 11.5 ± 0.6, 1.7 ± 2.1
ONC1(Cl)CNO1 → O/[NH+]=C1\CNO1.[Cl-]: 14.5 ± 0.5, 13.0 ± 0.5
CC/C=C/C(N)(Br)C(C)C → CC/C=C/C(=[NH2+])C(C)C.[Br-]: 14.6 ± 0.7, 2.4 ± 0.7
CC(C)(N)C(=C=S)C=O → CC(C)=[NH2+].[O-]C=C=C=S: 26.3 ± 0.6, 21.3 ± 0.6
CC(S)(Cl)N=O → CC(Cl)=[N+]=O.[SH-]: 47.4 ± 2.0, 44.2 ± 2.0